Calculated reaction energies (gas phase, electronic energies; reactants and products apart; closed-shell steps only)

product, reaction energy (kcal/mol)

CC1(C)CCC(N)(N)C=N1
CC1(C)CCC(=N)C=N1.N	10.4 ± 0.7
CC1(C)CCC(N)(N)[C]N1	32.0 ± 0.7
C=NC(C)(C)CC=C(N)N	16.3 ± 0.7
CC1(C)CC(N)(CN)C=N1	3.1 ± 0.7

* * *

C=C=C(CN)OC(C)C
C=CC.C=CC(=O)CN	-5.7 ± 0.6
CC#CCN.CC(C)=O	1.2 ± 0.6
C=N.CC#COC(C)C	30.3 ± 0.6
C=C=C(O)CN.C=CC	19.1 ± 0.6
C=CC1(OC(C)C)CN1	-0.2 ± 0.6
CC(C)OC1=CCNC1	-22.7 ± 0.6

* * *

C=C=N/C=C/S.CC#CN(O)S
C=C=NC(C=S)/C(=C/C)N(O)S	-39.3 ± 0.8

* * *

C=C([C@@H](C)CN)[C@H](C)CNC
C=C(C)C(=C)C(C)CN.CN	15.2 ± 0.8

* * *

CC1(OC(=O)CN)CC[SiH2]C1
C=C1CC[SiH2]C1.NCC(=O)O	17.6 ± 0.8

* * *

CC1C=C(C#N)S1
C/C=C/C(=S)C#N	-4.4 ± 0.5
N=C=C1S[C@H]2C[C@@H]12	39.0 ± 0.5

* * *

CC1=C(C(=S)OF)ONN1
C/C([NH+]=N)=C(/[O-])C(=S)OF	-25.7 ± 0.8
Cc1[nH+]noc1C([O-])=S.F	-77.6 ± 0.7

* * *

CCC(=S)/C=N/SC
C/C=C(S)\C=N\SC	3.1 ± 0.6
C/C=C(S)/C=N/SC	5.2 ± 0.6

* * *

C=C=C[S+]1[BH-](C)C1CO
C=CC=S.CB/C=C/O	-0.9 ± 0.6
C=CC1OCC2[BH-](C)[S+]12	-24.2 ± 0.6

* * *

N=CC(=O)SN
NC1NSC1=O	4.6 ± 0.4
NSC1(O)C=N1	37.2 ± 0.4
N=C=C(O)SN	29.1 ± 0.4

* * *

C=C(C)C1=C=COCO1
C=C(C)C#CC=O.C=O	-3.7 ± 0.4
C#CC(=O)C(=C)C.C=O	-6.1 ± 0.4

* * *

ON1COCS1
C1=NSCO1.O	-34.1 ± 0.4
O=NCOCS	13.6 ± 0.4
OC1NSCO1	-40.2 ± 0.4
COCSN=O	8.2 ± 0.4